Isomers, calculated energies in kcal/mol (gas phase, no zero-point energy; best shapes found; machine-learned potential, ±0.6 kcal/mol)

CC#CC(=S)/C(C)=C/CN  0
C/C=C1\C(=S)C1(C)/C=C\N  10
C=CC1=C(/C(C)=C/CN)S1  13

C=C(O)/C=[NH+]/COC  0
COC/[NH+]=C/C(C)=O  3
COC[NH+]=C=C(C)O  30
C[OH+]C/N=C/C(C)=O  30

NC(=O)C(O)C(=O)Cl  0
NC(=O)O/C=C(\O)Cl  13
N=C(O)C(O)C(=O)Cl  13
N[C@@]1(O)O[C@@H]1C(=O)Cl  31

COSCCC(F)C(=O)O  0
CCC(F)C(=O)OSOC  11
CC/C(F)=C(\O)OSOC  35